Calculated reaction path (gas phase, electronic energies; ±0.8 kcal/mol)

COC(=O)CSCOC(C)=O → CO/C(O)=C\SCOC(C)=O ([1,3] hydrogen shift)

Start (Å)
C 0.383 0.766 -0.704
S -0.441 0.984 0.894
C -1.651 -0.309 0.718
C 1.216 1.965 -1.076
O 1.350 2.366 -2.203
O 1.810 2.512 -0.010
C 2.618 3.659 -0.304
O -0.999 -1.588 0.718
C -1.847 -2.638 0.651
C -1.099 -3.935 0.640
O -3.043 -2.513 0.613
H -0.357 0.625 -1.489
H 1.032 -0.108 -0.666
H -2.330 -0.235 1.564
H -2.221 -0.201 -0.203
H 3.456 3.373 -0.936
H 2.966 4.022 0.656
H 2.025 4.412 -0.814
H -0.337 -3.921 -0.135
H -0.597 -4.071 1.596
H -1.796 -4.747 0.472

Saddle point (Å), 70.4 kcal/mol above the start
C 0.429 0.804 -0.454
S -0.375 0.777 1.135
C -1.625 -0.428 0.757
C 1.267 1.918 -0.769
O 1.297 2.098 -2.040
O 1.875 2.706 0.065
C 2.508 3.874 -0.497
O -1.018 -1.733 0.703
C -1.889 -2.761 0.673
C -1.162 -4.072 0.704
O -3.084 -2.619 0.648
H 0.377 1.288 -1.914
H 0.953 -0.121 -0.696
H -2.371 -0.405 1.547
H -2.092 -0.210 -0.201
H 3.267 3.574 -1.213
H 2.952 4.388 0.346
H 1.760 4.493 -0.984
H -0.374 -4.084 -0.045
H -0.693 -4.191 1.679
H -1.865 -4.879 0.533

Product (Å), 24.3 kcal/mol from the start
C 1.776 0.215 0.186
S 1.160 0.148 1.818
C -0.553 -0.266 1.528
C 1.618 1.292 -0.605
O 2.107 1.384 -1.863
O 0.938 2.370 -0.223
C 0.856 3.470 -1.132
O -0.659 -1.626 1.077
C -1.908 -2.010 0.751
C -1.918 -3.424 0.249
O -2.871 -1.293 0.848
H 2.614 0.590 -2.043
H 2.305 -0.641 -0.209
H -1.082 -0.150 2.473
H -0.987 0.398 0.785
H 1.846 3.846 -1.380
H 0.290 4.226 -0.602
H 0.337 3.180 -2.041
H -1.395 -3.467 -0.704
H -1.391 -4.070 0.946
H -2.943 -3.753 0.121

Bond lengths, start to saddle to product (Å; atoms in order): C1–H12 1.09, 1.54, 2.41; O5–H12 2.54, 1.23, 0.96